Lowest calculated barriers found (gas phase, no zero-point energy; products apart; closed-shell steps only)

reactant: C=C/N=C\C#COC
product: CO[C]C1=CN=CC1
reaction energy: 6 ± 1 kcal/mol
barrier: 32 ± 1 kcal/mol

---

reactant: C=C1SC(=O)C1C#N
product: C=C=S.N#CC=C=O
reaction energy: 36 ± 1 kcal/mol
barrier: 57 ± 1 kcal/mol

reactant: C=C1SC(=O)C1C#N
product: C=C=CC#N.O=C=S
reaction energy: 8 ± 1 kcal/mol
barrier: 58 ± 1 kcal/mol

reactant: C=C1SC(=O)C1C#N
product: C=C(S)C(=C=O)C#N
reaction energy: 11 ± 1 kcal/mol
barrier: 63 ± 1 kcal/mol

reactant: C=C1SC(=O)C1C#N
product: CC1=C(C#N)C(=O)S1
reaction energy: -2 ± 1 kcal/mol
barrier: 66 ± 1 kcal/mol

reactant: C=C1SC(=O)C1C#N
product: N#C[C@]12C[C@H]1SC2=O
reaction energy: 9 ± 1 kcal/mol
barrier: 66 ± 1 kcal/mol

reactant: C=C1SC(=O)C1C#N
product: C=C1SC(O)=C1C#N
reaction energy: 14 ± 1 kcal/mol
barrier: 80 ± 1 kcal/mol

---

reactant: C#C[C@]1(Cl)BC[C@@H]1NO
product: C#CC(Cl)(BC)/C=N/O
reaction energy: -19 ± 1 kcal/mol
barrier: 36 ± 1 kcal/mol

---

reactant: C=C(C)C1=C(Cl)CCC1
product: CC1=C2CCCC2(Cl)C1
reaction energy: 16 ± 1 kcal/mol
barrier: 54 ± 1 kcal/mol

reactant: C=C(C)C1=C(Cl)CCC1
product: CC(C)=C1[C@H]2CC[C@@]12Cl
reaction energy: 40 ± 1 kcal/mol
barrier: 75 ± 2 kcal/mol

reactant: C=C(C)C1=C(Cl)CCC1
product: C=C(C)C1(C(=C)Cl)CC1
reaction energy: 26 ± 1 kcal/mol
barrier: 79 ± 2 kcal/mol

reactant: C=C(C)C1=C(Cl)CCC1
product: CC(C)=C1CCC=C1Cl
reaction energy: 1 ± 1 kcal/mol
barrier: 80 ± 1 kcal/mol

reactant: C=C(C)C1=C(Cl)CCC1
product: CC(C)=C1C[C@H]2C[C@@]12Cl
reaction energy: 31 ± 1 kcal/mol
barrier: 95 ± 1 kcal/mol